Calculated reaction energies (gas phase, electronic energies; reactants and products apart; closed-shell steps only; ±0.7 kcal/mol)

reaction, reaction energy (kcal/mol)
N#CCCC(=O)OC(=O)Cc1cccs1 -> O=C1CC=C=NC(O)(Cc2cccs2)O1 | 48.6
N#CCCC(=O)OC(=O)Cc1cccs1 -> N#CCCC(=O)OC(C=O)c1cccs1 | 12.2
N#CCCC(=O)OC(=O)Cc1cccs1 -> N#CCCC(=O)OC(=O)CC#CCC=S | 53.0
CCSCO.NBC#CF -> C#CF.CCSCOBN | -13.8
CCSCO.NBC#CF -> CCSCO/C(F)=C/BN | -46.1
CC1=CC/C(=N/N)P(N)O1 -> CC(=O)CC/C(=N/N)P=N | 24.1
CC1=CC/C(=N/N)P(N)O1 -> C=CC(C)=O.NN=C=PN | 57.6
CC1=CC/C(=N/N)P(N)O1 -> C/C(=C/C/C=N/N)OP=N | 19.2
CC1(C)C(=O)N2NC=C21 -> CC1(C)C(=O)N=C1C=N | -58.3
CC1(C)C(=O)N2NC=C21 -> CC1(C)[C@]2(O)N3N=C[C@]312 | 32.6